Computed reactions and barriers (gas phase, no zero-point energy; reactants and products apart; closed-shell steps only; from a machine-learned potential)

reactant: OCC[C:1]#[CH:2].[PH3:3]
product: OCC[C:1](=[CH2:2])[PH2:3]
bonds: broken P3–H4; formed C1–P3, C2–H4
barrier: 50 ± 1 kcal/mol
reaction energy: -36 ± 1 kcal/mol

reactant: CO[C@H](C)[C@H:1](OC)C(C)=[NH:2]
product: COC(C)/[C:1](OC)=C(/C)[NH2:2]
bonds: broken C1–H3; formed N2–H3
barrier: 67 ± 1 kcal/mol
reaction energy: 3 ± 1 kcal/mol

reactant: CO[C@H](C)[C@H](OC)C([CH3:1])=[NH:2]
product: CO[C@H](C)[C@H](OC)C(=[CH2:1])[NH2:2]
bonds: broken C1–H3; formed N2–H3
barrier: 69 ± 1 kcal/mol
reaction energy: 3 ± 1 kcal/mol

reactant: CO[C@H](C)[C@H:1](OC)[C:2](C)=[NH:3]
product: COC(C)[CH2:1]OC.C[C:2]#[N:3]
bonds: broken C1–C2, N3–H4; formed C1–H4
barrier: 90 ± 1 kcal/mol
reaction energy: 7 ± 1 kcal/mol

reactant: CO[C@H](C)[C@@H:1](C(C)=N)[O:2][CH3:3]
product: CO[C@H](C)[C@@H:1](C(C)=N)[CH2:3][OH:2]
bonds: broken C1–O2, C3–H4; formed C1–C3, O2–H4
barrier: 115 ± 2 kcal/mol
reaction energy: -12 ± 1 kcal/mol

reactant: C1=CC(=[O:2])/C(=C\[CH3:1])C1
product: C1=CC([OH:2])=C(C=[CH2:1])C1
bonds: broken C1–H3; formed O2–H3
barrier: 34 ± 1 kcal/mol
reaction energy: 10 ± 1 kcal/mol

reactant: C/[CH:1]=[C:2]1\C(=O)C=C[CH2:3]1
product: C[C@@H:1]1[C@H:2]2C(=O)C=C[C@@H:3]12
bonds: broken C3–H4; formed C1–C3, C2–H4
barrier: 68 ± 2 kcal/mol
reaction energy: 8 ± 1 kcal/mol

reactant: O=C1/[C:2](=C\[CH3:1])C[CH:3]=[CH:4]1
product: O=C1[C@:2]2(C=[CH2:1])C[C@@H:3]2[CH2:4]1
bonds: broken C1–H5; formed C2–C3, C4–H5
barrier: 88 ± 1 kcal/mol
reaction energy: 32 ± 1 kcal/mol